Calculated reactions (gas phase, electronic energies; ±0.6 kcal/mol)

reaction, barrier (kcal/mol)
C=C(BC)C(=C)C=O>>CBC1=C(C=O)CC1,39.2
C=C(BC)C(=C)C=O>>C=C=C(C)BC.[C-]#[O+],48.2
C=C(BC)C(=C)C=O>>C=C(C=O)/C(C)=B\C,50.6
C=C(BC)C(=C)C=O>>CB1C/C1=C(/C)C=O,59.7